Computed reactions and their energies (electronic energies, gas phase; products apart; closed-shell steps only; ±0.7 kcal/mol)

{
 "reactant": "C=NCCCOC",
 "reactions_kcal_mol": [
  {
   "product": "C=COC.C=NC",
   "reaction_energy": 21.5
  },
  {
   "product": "C=CCN=C.CO",
   "reaction_energy": 18.5,
   "type": "loss of methanol"
  }
 ]
}

{
 "reactant": "O=C(CO)O/N=C/OC(F)(F)F",
 "reactions_kcal_mol": [
  {
   "product": "N#COC(F)(F)F.O=C(O)CO",
   "reaction_energy": -19.9
  },
  {
   "product": "OC1(O/N=C/OC(F)(F)F)CO1",
   "reaction_energy": 27.6
  },
  {
   "product": "O=C1ON[C@@H](OC(F)(F)F)[C@@H]1O",
   "reaction_energy": -8.8
  },
  {
   "product": "O=C1COC(OC(F)(F)F)NO1",
   "reaction_energy": -4.0
  },
  {
   "product": "O/C=C1/ONC(OC(F)(F)F)O1",
   "reaction_energy": 19.0
  },
  {
   "product": "O/C=C(/O)O/N=C/OC(F)(F)F",
   "reaction_energy": 25.6,
   "type": "[1,3] hydrogen shift"
  }
 ]
}

{
 "reactant": "FCC(F)c1cccs1",
 "reactions_kcal_mol": [
  {
   "product": "F.F/C=C\\c1cccs1",
   "reaction_energy": 8.1,
   "type": "loss of hydrogen fluoride"
  },
  {
   "product": "F[C@@H]1[C@H](F)[C@]12C=CCS2",
   "reaction_energy": 36.6
  },
  {
   "product": "FC/C(F)=C1/C=CCS1",
   "reaction_energy": 15.7,
   "type": "[1,5] hydrogen shift"
  },
  {
   "product": "FCC(F)C=C=CC=S",
   "reaction_energy": 47.2
  }
 ]
}

{
 "reactant": "C[C@@](P)(NCCl)S[C@@H](O)Cl",
 "reactions_kcal_mol": [
  {
   "product": "CC(P)(NCCl)SC=O.Cl",
   "reaction_energy": 5.5,
   "type": "loss of hydrogen chloride"
  },
  {
   "product": "CC(=P)NCCl.OC(S)Cl",
   "reaction_energy": 12.4
  },
  {
   "product": "C=N[C@@](C)(P)S[C@@H](O)Cl.Cl",
   "reaction_energy": 18.4,
   "type": "loss of hydrogen chloride"
  },
  {
   "product": "C[C@@H](NCCl)PS[C@@H](O)Cl",
   "reaction_energy": -16.3
  },
  {
   "product": "CC(P)(S)NCCl.O=CCl",
   "reaction_energy": 12.7
  }
 ]
}